Lowest calculated barriers found (electronic energies, gas phase; products apart; from a machine-learned potential, ±3 kJ/mol)

product, barrier, reaction energy (kJ/mol)

Start: COC1=C(O)CC(C)N=C=N1
C=C(O)C1(OC)N=C1/N=C/C	216	81  ([3,3] sigmatropic shift)
C=CN=C=NC(OC)C(=C)O	269	19
C=O.CC1CC(O)=C=NC=N1	311	146  (loss of formaldehyde)
CO[C@]12N=C1N=C(C)C[C@H]2O	324	70